Calculated reaction energies (electronic energies, gas phase; reactants and products apart; closed-shell steps only; from a machine-learned potential)

C[SiH2]C1(P)CCON1

| product | reaction energy (kJ/mol) | kind |
|---|---|---|
| C[SiH2]OCCC(=N)P | -229 ± 2 |  |
| C[SiH2]P.[C]1CCON1 | 154 ± 2 |  |
| C[SiH2]C(=N)CCOP | -145 ± 2 |  |


CCCC1(CS)CCC1

| product | reaction energy (kJ/mol) | kind |
|---|---|---|
| CCCC1(CCC)CS1 | -41 ± 3 |  |
| CCCC1(S)CCCC1 | -84 ± 3 |  |
| C=S.CCCC1CCC1 | 119 ± 3 |  |
| CCCC(=CS)CCC | -26 ± 3 |  |


CC1(/C(N)=C/P)CO1

| product | reaction energy (kJ/mol) | kind |
|---|---|---|
| CC(C=O)/C(N)=C/P | -72 ± 2 |  |
| CC1=C(N)C(P)CO1 | -58 ± 2 | [1,3] shift of a group |
| C=C(CO)/C(N)=C/P | -29 ± 2 |  |
| CO/C(C)=C(\N)C=P | -3 ± 2 |  |


O[C@H]1N[C@@]12CCSC2

| product | reaction energy (kJ/mol) | kind |
|---|---|---|
| NC1(C=O)CCSC1 | -77 ± 2 |  |
| O/C=N/C1CCSC1 | -84 ± 2 |  |
| OC/N=C1\CCSC1 | -41 ± 2 |  |


CCC(S)OC(=S)Cl

| product | reaction energy (kJ/mol) | kind |
|---|---|---|
| CCC=S.O=C(S)Cl | 35 ± 2 |  |
| C/C=C/S.O=C(S)Cl | 39 ± 2 |  |
| C/C=C\S.O=C(S)Cl | 37 ± 2 |  |
| CCC=S.OC(=S)Cl | 68 ± 2 |  |
| CCC=O.S=C(S)Cl | 60 ± 2 |  |
| C/C=C/OC(=S)Cl.S | 98 ± 2 | loss of hydrogen sulfide |


C#CC(N)(N)S.OC1CC=NO1

| product | reaction energy (kJ/mol) | kind |
|---|---|---|
| NC(N)(S)/C=C/OC1CC=NO1 | -135 ± 4 | addition |


C[C@H]1CO[C@@H]1C#CN

| product | reaction energy (kJ/mol) | kind |
|---|---|---|
| CC(C=C=C=N)CO | -38 ± 2 |  |
| C/C=C/C#CN.C=O | 32 ± 2 | retro-[2+2] cycloaddition |
| C=CCOC=C=CN | -10 ± 2 |  |
| C=CC.NC#CC=O | 16 ± 2 | retro-[2+2] cycloaddition |
| C[C@H]1CO[C@@H]1C=C=N | -56 ± 2 |  |


CN1COCC(=O)C1=O

| product | reaction energy (kJ/mol) | kind |
|---|---|---|
| CN1COCC1=O.[C-]#[O+] | -10 ± 3 | loss of carbon monoxide |
| CN1CO[C@H]2O[C@H]2C1=O | 52 ± 3 |  |
| C=C(O)C(=O)N(C)C=O | -43 ± 3 |  |
| CN1COC=C(O)C1=O | -14 ± 3 | [1,3] hydrogen shift |
| C=NCOCC(O)=C=O | 185 ± 3 |  |
| C/N=C/OCC(=O)C=O | 85 ± 3 |  |


CC[C@H]1C[C@H](CC)C1C

| product | reaction energy (kJ/mol) | kind |
|---|---|---|
| C/C=C/CC.C=CCC | 89 ± 2 | retro-[2+2] cycloaddition |
| C=CC(CC)CCCC | 2 ± 2 |  |
| CC.CC[C@H]1C=C[C@@H]1C | 114 ± 2 | loss of ethane |


CCC1=C(O)CC=C1

| product | reaction energy (kJ/mol) | kind |
|---|---|---|
| CCC1=CCC=C1O | -8 ± 1 | [1,5] hydrogen shift |
| CCC1=CC=CC1O | 24 ± 1 | [1,5] hydrogen shift |
| CCC1C=CCC1=O | -35 ± 1 |  |
| C.C=C1C=CCC1=O | 30 ± 1 | loss of methane |
| OC1CC=CC12CC2 | 56 ± 1 |  |
| CCC1=CCCC1=O | -65 ± 1 | [1,5] hydrogen shift |


OCNCN1NO1

| product | reaction energy (kJ/mol) | kind |
|---|---|---|
| N=[N+]([O-])CNCO | -206 ± 2 | ring opening |
| [O-]/[NH+]=N/CNCO | -160 ± 2 | ring opening |
| C=O.NCN1NO1 | 77 ± 2 | loss of formaldehyde |
| [O-][NH+]1CNCON1 | 28 ± 2 |  |
| C=NCN1NO1.O | 71 ± 2 | loss of water |


C=C(OC)C(N)OC

| product | reaction energy (kJ/mol) | kind |
|---|---|---|
| C=O.CO/C(C)=C\N | 57 ± 2 | loss of formaldehyde |
| C=C(C=N)OC.CO | 69 ± 2 | loss of methanol |
| C=O.CO/C(C)=C/N | 71 ± 2 | loss of formaldehyde |
| C=C(C=O)OC.CN | 42 ± 2 | loss of methylamine |